Lowest calculated barriers found (electronic energies, gas phase; relative to separate molecules; from a machine-learned potential)

{
 "reactant": "C/N=C\\SSC.C[C@H]1O[C@H]1C=N",
 "reactions_kj_mol": [
  {
   "product": "C=N[C@H](SSC)[C@@H](N)[C@@H]1O[C@@H]1C",
   "barrier": 154,
   "reaction_energy": -69,
   "error": 4,
   "type": "addition"
  }
 ]
}

{
 "reactant": "O=C1CN=C1Br.S/C(Cl)=C1/CO1",
 "reactions_kj_mol": [
  {
   "product": "O[C@]1([C@]2(C(=S)Cl)CO2)CN=C1Br",
   "barrier": 81,
   "reaction_energy": -127,
   "error": 4,
   "type": "addition"
  },
  {
   "product": "OC1(S/C(Cl)=C2/CO2)CN=C1Br",
   "barrier": 149,
   "reaction_energy": -62,
   "error": 4,
   "type": "addition"
  },
  {
   "product": "C=NC(Br)(C=O)S/C(Cl)=C1/CO1",
   "barrier": 202,
   "reaction_energy": -84,
   "error": 9
  }
 ]
}

{
 "reactant": "C1[O+]=[Si-]1.C=C(S)C(Cl)=C=O",
 "reactions_kj_mol": [
  {
   "product": "O=C=C(Cl)C1(S)CC[Si]1=O",
   "barrier": 116,
   "reaction_energy": -215,
   "error": 3
  }
 ]
}

{
 "reactant": "CC1=NCCO1.CCC#CNN",
 "reactions_kj_mol": [
  {
   "product": "CCC(=C=NN)C1(C)NCCO1",
   "barrier": 91,
   "reaction_energy": -94,
   "error": 4,
   "type": "addition"
  }
 ]
}